Calculated reaction energies (electronic energies, gas phase; products apart; closed-shell steps only; ±0.7 kcal/mol)

# C/C(F)=C1\OCCC1(C)N
* C=C=C1OCCC1(C)N.F, energy change 28.3 kcal/mol  (loss of hydrogen fluoride)
* C=C1CCO/C1=C(\C)F.N, energy change 15.9 kcal/mol  (loss of ammonia)
* CC(=N)CCO/C=C(\C)F, energy change 14.7 kcal/mol